Loss of ketene, calculated reaction energy and barrier (gas phase, electronic energies; products apart; closed-shell steps only; from a machine-learned potential, ±0.7 kcal/mol)

reaction energy, barrier in kcal/mol
CC(=O)C[C@H]1C[C@@H]1NC(C)=O>>C=C=O.CC(=O)C[C@H]1C[C@@H]1N  +41  77
C#COC(=C)O/N=C/C>>C#CO/N=C/C.C=C=O  +8  52
C=C(O)C(CN)/C(Cl)=C\F>>C=C=O.NC/C=C(\Cl)CF  +15  51
CC(=O)C[C@H]1C[C@@H]1NC(C)=O>>C=C=O.CC(=O)N[C@H]1C[C@@H]1C  +28  91
CC(=O)OC1CC1>>C=C=O.OC1CC1  +39  76
CC(=O)NC1CC1>>C=C=O.NC1CC1  +40  75
CC(=O)CCN>>C=C=O.CCN  +30  91
C=C(O)C(CN)/C(Cl)=C\F>>C=C=O.NC/C=C(/Cl)CF  +17  52
C#CO/C(N)=C(\C)C(=C)OC>>C=C(OC)C(C)=C=N.C=C=O  -11  32
CC(=O)OCC(N)C=O>>C=C=O.NC(C=O)CO  +38  77
CC(=O)NCC(N)C(C)C>>C=C=O.CC(C)C(N)CN  +44  77
CC(=O)N[C@H]1C[C@@H]1N>>C=C=O.N[C@H]1C[C@@H]1N  +44  76